[1,3] hydrogen shift: 15 computed examples (gas phase, no zero-point energy; closed-shell steps only; machine-learned potential)

barrier, reaction energy in kcal/mol
CC(=O)C/N=C(\O)S>>CC(=O)CNC(O)=S  27.5 ± 0.6  -17.0 ± 0.6
C=C([O-])C=O>>C=C(O)[C-]=O  42.6 ± 0.2  +34.1 ± 0.3
C=C(O)N(CC)C(=C)O>>C=C(O)N(CC)C(C)=O  44.2 ± 0.6  -23.8 ± 0.6
C=C(O)OCN(C)C(C)C>>CC(=O)OCN(C)C(C)C  46.9 ± 0.7  -25.9 ± 0.7
[N-]=[N+]=NCC(N)=O>>[N-]=[N+]=NCC(=N)O  47.6 ± 0.5  +12.1 ± 0.5
CC(=N)C=C=C(F)Cl>>CC(N)=C=C=C(F)Cl  59.6 ± 0.6  +9.9 ± 0.6
COC/N=C(/C)N=N>>C=C(N=N)NCOC  68.6 ± 0.6  -0.6 ± 0.6
C/C=C/C=N/C(C)=O>>C=C(O)/N=C/C=C/C  70.8 ± 0.6  +15.0 ± 0.6
C=CC(C=C)OSC>>C=C/C(=C\C)OSC  78.7 ± 0.6  -7.2 ± 0.6
O=CC1SCC1=O>>O=CC1SC=C1O  80.6 ± 0.5  +13.0 ± 0.5
CC(=S)C#COC(=O)C(C)C>>CC(=S)C#COC(O)=C(C)C  81.5 ± 0.8  +21.9 ± 0.8
O=c1cc[nH]o1>>OC1=C=CNO1  82.0 ± 0.4  +54.7 ± 0.4
CN1CCC(=O)C1Br>>CN1CC=C(O)C1Br  88.2 ± 0.6  +10.5 ± 0.6
[N-]=[N+]=NCc1ccc(N)cc1>>[N-]=[N+]=N/C=C1\C=CC(N)=CC1  88.7 ± 0.8  +27.4 ± 0.8
CB(C)C1=CCC1=O>>CB(C)C1=CC=C1O  89.9 ± 0.6  +39.9 ± 0.6